Calculated reactions (electronic energies, gas phase; relative to separate molecules; products apart, ions in contact; closed-shell steps only)

CC([CH:1](C)C#[O+])=[O:2] → CC([C:1](C)=C=O)=[OH+:2] ([1,3] hydrogen shift): broken C1–H3; formed H3–O2; barrier 173 ± 1 kJ/mol, energy change -63 ± 1 kJ/mol

C[C:4]([CH:1]([CH3:2])[C:3]#[O+])=[O:5] → C[C:4]([C:3](=O)[CH:1]=[CH2:2])=[OH+:5] (rearrangement): broken C1–C4, C2–H6; formed C3–C4, H6–O5; barrier 187 ± 1 kJ/mol, energy change 37 ± 1 kJ/mol

C[CH:1]([C:2]#[O+])[C:4]([CH3:3])=[O:5] → C[CH:1]1[C:2](=O)[O+:5]=[CH:4][CH2:3]1 (rearrangement): broken C1–C4, C3–H6; formed C1–C3, C2–O5, C4–H6; barrier 237 ± 1 kJ/mol, energy change -30 ± 1 kJ/mol

CC([CH:1](C#[O+])[CH3:2])=[O:3] → C/C([CH:1]=C=O)=[O+:3]/[CH3:2] ([1,3] shift of a group): broken C1–C2; formed C2–O3; barrier 265 ± 1 kJ/mol, energy change -18 ± 1 kJ/mol

CC(C([CH3:2])=[O:3])[C:1]#[O+] → CC(C1=[O+:3][CH2:2]1)[CH:1]=O (rearrangement): broken C2–H4; formed C1–H4, C2–O3; barrier 280 ± 2 kJ/mol, energy change 185 ± 1 kJ/mol

CC(C#[O+])C([CH3:1])=[O:2] → CC(C#[O+])C(=[CH2:1])[OH:2] ([1,3] hydrogen shift): broken C1–H3; formed O2–H3; barrier 317 ± 1 kJ/mol, energy change 28 ± 1 kJ/mol

---

CC(C[NH2:3])/[C:2](C)=[C:1](\C)N → C[C@@H]1C[NH:3][C@:1](C)(N)[C@H:2]1C (rearrangement): broken N3–H4; formed C1–N3, C2–H4; barrier 286 ± 3 kJ/mol, energy change -49 ± 3 kJ/mol

C/C(N)=C(/C)[CH:1](C)[CH2:2][NH2:3] → C/C(N)=C(/C)[CH2:1]C.[CH2:2]=[NH:3] (fragmentation): broken C1–C2, N3–H4; formed C1–H4; barrier 430 ± 3 kJ/mol, energy change 96 ± 3 kJ/mol

---

CCC(F)[CH:3]=[O:4].NCC1=[CH:1][BH:2]1 → CC[C@@H](F)[C@@H:3]1[CH:1]=C(CN)[BH:2][O:4]1 (two become one): broken C1–B2; formed C1–C3, B2–O4; barrier 66 ± 3 kJ/mol, energy change -316 ± 3 kJ/mol

CC[CH:3](F)C=[O:4].NC[C:1]1=[CH:2]B1 → CC/[C:3](F)=C\[O:4][C:1]1(CN)B[CH2:2]1 (addition): broken C3–H5; formed C1–O4, C2–H5; barrier 186 ± 3 kJ/mol, energy change 63 ± 3 kJ/mol

CC[CH:3](F)C=[O:4].NC[C:1]1=[CH:2]B1 → CC/[C:3](F)=C\[O:4][C@H:2]1B[C@@H:1]1CN (addition): broken C3–H5; formed C1–H5, C2–O4; barrier 213 ± 3 kJ/mol, energy change 76 ± 3 kJ/mol

CC[CH:3](F)C=O.NC[C:1]1=C[BH:2]1 → CC[C@@:3](F)(C=O)[C@H:1](C=[BH:2])CN (two become one): broken C1–B2, C3–H4; formed C1–C3, C1–H4; barrier 279 ± 9 kJ/mol, energy change 7 ± 3 kJ/mol

---

O=C=[C:1]=N[C@H:2]1[CH2:3][C@@H:4]1[SiH3] → O=C=[CH:1]/N=[CH:2]\[CH:3]=[CH:4]\[SiH3] (rearrangement): broken C2–C4, C3–H5; formed C1–H5; barrier 140 ± 9 kJ/mol, energy change -122 ± 2 kJ/mol

O=[C:1]=C=[N:2][C@H:3]1C[C@@H:4]1[SiH3] → O=[CH:1]C#[N:2].[SiH3][C:4]1=[CH:3]C1 (fragmentation): broken N2–C3, C4–H5; formed C1–H5; barrier 158 ± 3 kJ/mol, energy change 42 ± 2 kJ/mol

O=C=[C:1]=N[C@H:2]1C[C@@H:3]1[SiH3:4] → O=C=[CH:1]/N=[CH:2]/C[CH:3]=[SiH2:4] (rearrangement): broken C2–C3, Si4–H5; formed C1–H5; barrier 170 ± 3 kJ/mol, energy change -32 ± 2 kJ/mol

---

OC1=C(F)[CH2:1]C[CH2:2]1 → OC1=[CH:2]C[CH:1]=C1F.[H:3][H:4] (loss of hydrogen): broken C1–H3, C2–H4; formed H3–H4; barrier 288 ± 2 kJ/mol, energy change 135 ± 2 kJ/mol

FC1=[C:2]([OH:1])[CH2:3]CC1 → FC(CC[CH3:3])=[C:2]=[O:1] (rearrangement): broken O1–H4, C2–C3; formed C3–H4; barrier 382 ± 2 kJ/mol, energy change 96 ± 2 kJ/mol

OC1=[C:1]([F:2])[CH2:3]CC1 → OC1=[C:1]=[CH:3]CC1.[FH:2] (loss of hydrogen fluoride): broken C1–F2, C3–H4; formed F2–H4; barrier 471 ± 2 kJ/mol, energy change 241 ± 2 kJ/mol

---

CSC[CH:2](Br)/N=N\[CH3:1] → CSC/[C:2](Br)=N/N=[CH2:1].[H:3][H:4] (loss of hydrogen): broken C1–H3, C2–H4; formed H3–H4; barrier 274 ± 2 kJ/mol, energy change 81 ± 2 kJ/mol

C/N=N\[CH:1](Br)[CH2:2][S:3]C → C/N=N\[C:1](Br)=[CH2:2].C[SH:3] (loss of methanethiol): broken C1–H4, C2–S3; formed S3–H4; barrier 279 ± 2 kJ/mol, energy change 111 ± 2 kJ/mol

---

NCS[C@@:2]([C@@H](N)O)([CH3:1])[Cl:3] → NCS[C:2](C(N)O)=[CH2:1].[ClH:3] (loss of hydrogen chloride): broken C1–H4, C2–Cl3; formed Cl3–H4; barrier 151 ± 3 kJ/mol, energy change 83 ± 3 kJ/mol

C[C@@](Cl)(SCN)[C@@H:1]([NH2:2])[OH:3] → CC(Cl)(SCN)[CH:1]=[O:3].[NH3:2] (loss of ammonia): broken C1–N2, O3–H4; formed N2–H4; barrier 185 ± 3 kJ/mol, energy change 58 ± 3 kJ/mol

C[C@@](Cl)(SCN)[C@@H:1]([NH2:2])[OH:3] → CC(Cl)(SCN)[CH:1]=[NH:2].[OH2:3] (loss of water): broken C1–O3, N2–H4; formed O3–H4; barrier 250 ± 3 kJ/mol, energy change 68 ± 3 kJ/mol

---

CC[N:2](C)C.S=C=CN(S)[SH:1] → CC[NH+:2](C)C.S=C=CN(S)[S-:1] (hydrogen transfer between molecules): broken S1–H3; formed H3–N2; barrier -18 ± 3 kJ/mol, energy change -21 ± 3 kJ/mol

---

CC(=O)[C:3](P)=[O:4].NC(=S)[CH:2]=C=[NH:1] → CC(=O)[C@@:3](P)([C@@H:2](C#[N:1])C(N)=S)[OH:4] (addition): broken N1–H5; formed C2–C3, H5–O4; barrier 40 ± 4 kJ/mol, energy change -152 ± 4 kJ/mol

---

C[NH:1][CH:2]1CCO[CH2:3]1 → C/[N:1]=[CH:2]/CCO[CH3:3] (rearrangement): broken N1–H4, C2–C3; formed C3–H4; barrier 331 ± 2 kJ/mol, energy change 42 ± 2 kJ/mol

CNC1C[O:3][CH2:2][CH2:1]1 → CNC(C[OH:3])[CH:1]=[CH2:2] (rearrangement): broken C1–H4, C2–O3; formed O3–H4; barrier 359 ± 2 kJ/mol, energy change 31 ± 2 kJ/mol

CN[CH:1]1CC[O:2][CH2:3]1 → CN[C:1](CC[OH:2])=[CH2:3] (rearrangement): broken C1–H4, O2–C3; formed O2–H4; barrier 368 ± 2 kJ/mol, energy change -2 ± 2 kJ/mol

CNC1C[CH2:1][O:2][CH2:3]1 → CNC(C[CH3:1])[CH:3]=[O:2] (rearrangement): broken C1–O2, C3–H4; formed C1–H4; barrier 377 ± 9 kJ/mol, energy change -13 ± 2 kJ/mol

C[NH:1][CH:2]1COC[CH2:3]1 → C/[N:1]=[CH:2]/COC[CH3:3] (rearrangement): broken N1–H4, C2–C3; formed C3–H4; barrier 403 ± 2 kJ/mol, energy change 38 ± 2 kJ/mol

---

C[C@H:1]1[C@@H](O)C[C@@H:2]1[Cl:3] → C[C:1]1=[CH:2]CC1O.[ClH:3] (loss of hydrogen chloride): broken C1–H4, C2–Cl3; formed Cl3–H4; barrier 252 ± 2 kJ/mol, energy change 90 ± 2 kJ/mol

C[C@H]1[C@@H](O)[CH2:1][C@@H:2]1[Cl:3] → C[C@H]1[C@@H](O)[CH:1]=[CH:2]1.[ClH:3] (loss of hydrogen chloride): broken C1–H4, C2–Cl3; formed Cl3–H4; barrier 263 ± 2 kJ/mol, energy change 103 ± 2 kJ/mol

C[C@@H]1[C@@H](Cl)[CH2:3][C@@H:1]1[OH:2] → C[C@@H]1[C@@H](Cl)[CH:3]=[CH:1]1.[OH2:2] (loss of water): broken C1–O2, C3–H4; formed O2–H4; barrier 307 ± 2 kJ/mol, energy change 77 ± 2 kJ/mol

C[C@H]1[C@@H](O)[CH2:1][C@@H:2]1[Cl:3] → C[C@H]1[C@@H](O)[C@H:1]([Cl:3])[CH2:2]1 (rearrangement): broken C1–H4, C2–Cl3; formed C1–Cl3, C2–H4; barrier 319 ± 2 kJ/mol, energy change -2 ± 2 kJ/mol

C[C@@H]1[C@@H](Cl)[CH2:3][C@@H:1]1[OH:2] → C[C@H]([C@@H](Cl)[CH3:3])[CH:1]=[O:2] (rearrangement): broken C1–C3, O2–H4; formed C3–H4; barrier 328 ± 2 kJ/mol, energy change -53 ± 2 kJ/mol

C[C@H:1]1[C@H](Cl)C[C@H:2]1[OH:3] → C[CH2:1]C(Cl)C[CH:2]=[O:3] (rearrangement): broken C1–C2, O3–H4; formed C1–H4; barrier 330 ± 2 kJ/mol, energy change -52 ± 2 kJ/mol

---

S[C@H:4]1CN(Cl)[C@:3]1(Br)[O:2][OH:1] → [OH-:1].[SH+]=[CH:4]CN(Cl)[C:3](Br)=[O:2] (loss of hydroxide): broken O1–O2, C3–C4; barrier 143 ± 9 kJ/mol, energy change 43 ± 9 kJ/mol

S[C@H:4]1CN(Cl)[C@:3]1(Br)[O:2][OH:1] → S[CH:4](CN(Cl)[C:3](Br)=[O:2])[OH:1] (rearrangement): broken O1–O2, C3–C4; formed O1–C4; barrier 144 ± 9 kJ/mol, energy change -333 ± 3 kJ/mol

OO[C@:1]1(Br)[C@@H:2](S)C[N:3]1[Cl:4] → OO/[C:1](Br)=[N+:3]1\C[CH:2]1S.[Cl-:4] (loss of chloride): broken C1–C2, N3–Cl4; formed C2–N3; barrier 184 ± 3 kJ/mol, energy change 31 ± 3 kJ/mol

OO[C@]1(Br)N(Cl)[CH2:3][C@H:1]1[SH:2] → OOC(Br)(N(Cl)[CH3:3])[CH:1]=[S:2] (rearrangement): broken C1–C3, S2–H4; formed C3–H4; barrier 324 ± 3 kJ/mol, energy change 15 ± 3 kJ/mol